Calculated reactions, lowest barriers found (electronic energies, gas phase)

CC(=O)NC1CS1
  CC(=O)SCC=N   Ea = 39.6 ± 0.5 kcal/mol, reaction energy +2.6 ± 0.5 kcal/mol
  C/C(O)=N\C1CS1   Ea = 45.7 ± 0.5 kcal/mol, reaction energy +9.9 ± 0.5 kcal/mol  ([1,3] hydrogen shift)
  C=C(S)NC(C)=O   Ea = 59.8 ± 2.1 kcal/mol, reaction energy +0.1 ± 0.5 kcal/mol
  C=C(O)NC1CS1   Ea = 67.0 ± 0.5 kcal/mol, reaction energy +22.9 ± 0.5 kcal/mol  ([1,3] hydrogen shift)